Calculated start, saddle point and product (electronic energies, gas phase; ±0.03 eV)

CCSC(=O)/N=C(/C)CO → CCSC1(O)N=C(C)CO1

Start (Å)
C 2.28 1.93 2.27
C 1.09 2.34 1.41
S 1.11 1.59 -0.23
C 0.46 0.01 0.19
O 0.22 -0.36 1.32
N 0.38 -0.80 -0.94
C -0.70 -1.31 -1.38
C -0.64 -2.25 -2.54
C -2.10 -1.07 -0.86
O -2.26 -0.03 0.07
H 3.22 2.21 1.80
H 2.27 0.85 2.42
H 2.22 2.41 3.24
H 1.09 3.41 1.23
H 0.15 2.07 1.88
H -1.13 -3.19 -2.29
H 0.39 -2.44 -2.81
H -1.17 -1.83 -3.40
H -2.46 -2.03 -0.48
H -2.73 -0.82 -1.71
H -1.77 -0.26 0.86

Saddle point (Å), 1.67 eV above the start
C 2.15 1.85 2.21
C 0.93 2.38 1.47
S 0.83 1.71 -0.21
C 0.14 0.15 0.10
O -0.06 -0.25 1.33
N 0.34 -0.76 -0.92
C -0.66 -1.33 -1.45
C -0.49 -2.42 -2.46
C -2.04 -0.90 -0.99
O -1.91 0.03 0.00
H 3.06 2.08 1.66
H 2.07 0.77 2.33
H 2.21 2.31 3.20
H 0.98 3.46 1.33
H 0.00 2.14 1.98
H -0.87 -3.36 -2.05
H 0.56 -2.54 -2.70
H -1.06 -2.20 -3.36
H -2.56 -1.81 -0.67
H -2.60 -0.51 -1.86
H -1.12 -0.38 1.09

Product (Å), 0.18 eV from the start
C 1.54 2.37 2.20
C 0.51 2.26 1.09
S 1.03 1.18 -0.28
C 0.29 -0.38 0.29
O 0.81 -0.72 1.52
N 0.57 -1.35 -0.77
C -0.52 -1.51 -1.41
C -0.65 -2.37 -2.62
C -1.65 -0.71 -0.83
O -1.12 -0.30 0.41
H 2.48 2.77 1.81
H 1.75 1.39 2.62
H 1.18 3.02 2.99
H 0.32 3.23 0.63
H -0.44 1.87 1.46
H -1.43 -3.11 -2.47
H 0.29 -2.86 -2.83
H -0.94 -1.76 -3.47
H -2.56 -1.28 -0.67
H -1.87 0.16 -1.47
H 0.30 -1.47 1.84

Changing bonds at start, saddle and product (Å; atoms numbered as listed): O10–H21 0.96, 1.40, 2.33; C4–O10 2.72, 2.05, 1.42; O5–H21 2.04, 1.09, 0.96


C=C=CC1CO1.[CH2-]C#N → CC#N.[CH-]=C=CC1CO1 (hydrogen transfer between molecules)

Start (Å)
C -0.40 -0.58 1.48
C 0.86 -0.58 1.14
C 2.09 -0.52 0.69
C -1.44 -1.02 0.52
C -2.80 -0.51 0.62
O -2.51 -1.84 1.06
H -0.73 -0.22 2.44
H 2.77 -1.34 0.84
H 2.39 0.34 0.08
H -1.08 -1.31 -0.46
H -3.05 0.19 1.41
H -3.40 -0.44 -0.28
C 2.01 1.83 -1.82
C 0.83 1.10 -2.02
N -0.13 0.43 -2.12
H 2.74 1.76 -2.62
H 1.87 2.82 -1.41

Saddle point (Å), 0.38 eV above the start
C -0.39 -0.95 1.28
C 0.86 -0.61 0.94
C 1.97 -0.15 0.50
C -1.27 -1.64 0.33
C -2.72 -1.48 0.33
O -2.15 -2.69 0.82
H -0.82 -0.65 2.23
H 2.91 -0.69 0.63
H 1.93 0.98 -0.29
H -0.80 -1.89 -0.62
H -3.16 -0.84 1.09
H -3.28 -1.57 -0.59
C 1.92 2.12 -1.20
C 0.60 2.60 -1.43
N -0.51 2.95 -1.58
H 2.37 1.74 -2.12
H 2.55 2.88 -0.76

Product (Å), -0.22 eV from the start
C 0.06 -0.78 1.06
C 1.40 -0.65 0.82
C 2.58 -0.36 0.47
C -0.79 -1.60 0.21
C -2.22 -1.75 0.40
O -1.42 -2.87 0.75
H -0.37 -0.39 1.97
H 3.50 -0.87 0.68
H 0.30 1.32 -0.32
H -0.40 -1.79 -0.79
H -2.68 -1.23 1.24
H -2.88 -1.89 -0.46
C 0.84 2.05 -0.93
C -0.06 3.04 -1.52
N -0.77 3.82 -1.99
H 1.36 1.50 -1.72
H 1.58 2.53 -0.31

Bond lengths, start to saddle to product (Å; atoms in order): C3–H9 1.09, 1.38, 2.94; H9–C13 2.45, 1.46, 1.09